Computed reactant, transition state and product (gas phase, no zero-point energy; ±1.8 kJ/mol)

C#CF.[Br-] → F/[C-]=C\Br (addition)

5
reactant, positions in Å
C 0.10 1.33 0.52
C -0.01 0.21 0.12
F 0.23 2.54 0.96
H -0.12 -0.80 -0.25
Br -0.39 -3.10 -1.06

5
transition state, 76 kJ/mol above the reactant
C -0.07 1.13 0.28
C -0.39 0.03 -0.31
F 0.85 1.27 1.26
H -1.09 -0.20 -1.08
Br 0.50 -2.03 0.13

5
product, 73 kJ/mol relative to the reactant
C -0.09 1.13 0.26
C -0.37 -0.03 -0.31
F 0.87 1.12 1.25
H -1.09 -0.20 -1.09
Br 0.49 -1.83 0.16

Bond lengths, start to saddle to product (Å; atoms in order): C2-Br5 3.53, 2.29, 2.05